Calculated relative energies of isomers, eV (electronic energies, gas phase; best shapes found; from a machine-learned potential, ±0.03 eV)

| isomer | energy |
|---|---|
| C=C/C(C)=C(\C)CSC | 0.00 |
| C=C/C(C)=C(/C)CSC | 0.04 |
| CSCC1(C)CC=C1C | 0.33 |
| C=C=CCC(C)CSC | 0.74 |

| isomer | energy |
|---|---|
| CCCC(N)(O)OC(C)=O | 0.00 |
| CCC[C@]1(O)N[C@](C)(O)O1 | 0.99 |
| C=C(O)OC(N)(O)CCC | 1.20 |

| isomer | energy |
|---|---|
| CC(=O)CC(N)(O)CS(C)(=O)=O | 0.00 |
| CC1(O)CC(N)(O)C=S(C)(=O)O1 | 1.82 |
| C=S(=O)(O)CC(N)(O)CC(C)=O | 2.10 |
| CC(=O)CC(N)(O)C=S(C)(=O)O | 2.11 |

| isomer | energy |
|---|---|
| CC(=O)OCC(N)(O)F | 0.00 |
| CC(=O)OC(N)(F)CO | 0.19 |
| C[C@]1(O)N[C@@](O)(F)CO1 | 0.41 |